Computed reactions, easiest found (electronic energies, gas phase; relative to separate molecules; products apart, ions in contact)

Reactions of C/N=C/CC(=O)O.[SiH4]

| product | barrier (kJ/mol) | reaction energy (kJ/mol) | kind |
|---|---|---|---|
| C/N=C/CC(O)O[SiH3] | 170 ± 2 | -90 ± 2 | addition |
| C/N=C/CC(=O)O[SiH3].[H][H] | 206 ± 2 | -58 ± 2 |  |
| CN([SiH3])CCC(=O)O | 207 ± 3 | -136 ± 2 | addition |

* * *

Reactions of C/N=C\[N+](=O)[O-].[SiH4]

| product | barrier (kJ/mol) | reaction energy (kJ/mol) | kind |
|---|---|---|---|
| C/N=C\N(O)O[SiH3] | 154 ± 2 | -144 ± 2 | addition |
| CN([SiH3])/C=[N+](/[O-])O | 167 ± 2 | -118 ± 2 | addition |
| CN/C=[N+](/[O-])O[SiH3] | 177 ± 9 | -170 ± 2 | addition |
| C/N=C\[NH+]=O.[O-][SiH3] | 194 ± 2 | -58 ± 2 |  |

* * *

Reactions of C=NCC(=O)OC.[SiH4]

| product | barrier (kJ/mol) | reaction energy (kJ/mol) | kind |
|---|---|---|---|
| C=NCC(OC)O[SiH3] | 148 ± 2 | -112 ± 2 | addition |
| COC1(O[SiH3])CN1C | 169 ± 2 | -62 ± 2 |  |
| COC(=O)CN(C)[SiH3] | 182 ± 2 | -165 ± 2 | addition |

* * *

Reactions of C=NCC#N.[SiH4]

| product | barrier (kJ/mol) | reaction energy (kJ/mol) | kind |
|---|---|---|---|
| C=NC.[C-]#[N+][SiH3] | 170 ± 2 | -32 ± 2 |  |
| CN([SiH3])CC#N | 192 ± 2 | -155 ± 2 | addition |
| C=NC/C=N/[SiH3] | 219 ± 2 | -85 ± 2 | addition |
| C=[N+]([SiH3])[CH-]C#N.[H][H] | 227 ± 2 | 76 ± 2 |  |
| C=NC[SiH3].[C-]#[NH+] | 258 ± 2 | 60 ± 2 |  |

* * *

Reactions of C/N=C/[N+](=O)[O-].[SiH4]

| product | barrier (kJ/mol) | reaction energy (kJ/mol) | kind |
|---|---|---|---|
| CN/C=[N+](/[O-])O[SiH3] | 160 ± 2 | -165 ± 2 | addition |
| CN([SiH3])/C=[N+](/[O-])O | 167 ± 9 | -113 ± 2 | addition |
| C/N=C/[NH+]([O-])O[SiH3] | 190 ± 2 | -88 ± 2 | addition |
| CN([SiH3])C[N+](=O)[O-] | 195 ± 2 | -179 ± 2 | addition |

* * *

Reactions of C=NCS(C)(=O)=O.[SiH4]

| product | barrier (kJ/mol) | reaction energy (kJ/mol) | kind |
|---|---|---|---|
| C=NC[SH](C)(=O)O[SiH3] | 171 ± 2 | 82 ± 2 | addition |

* * *

Reactions of C/N=C\C(C)=O.[SiH4]

| product | barrier (kJ/mol) | reaction energy (kJ/mol) | kind |
|---|---|---|---|
| C/C(O)=C/N(C)[SiH3] | 180 ± 2 | -145 ± 2 | addition |

* * *

Reactions of C=NC[Si](C)(C)C.[SiH4]

| product | barrier (kJ/mol) | reaction energy (kJ/mol) | kind |
|---|---|---|---|
| CN([SiH3])C[Si](C)(C)C | 200 ± 2 | -140 ± 2 | addition |
| C=NC[Si](C)(C)C[SiH3].[H][H] | 344 ± 2 | 11 ± 2 |  |
| C.C=NC[Si](C)(C)[SiH3] | 347 ± 3 | -2 ± 2 |  |

* * *

Reactions of C/N=C/c1ccc(C)cc1.[SiH4]

| product | barrier (kJ/mol) | reaction energy (kJ/mol) | kind |
|---|---|---|---|
| CC1=CC/C(=C\N(C)[SiH3])C=C1 | 150 ± 3 | -19 ± 3 | addition |
| CN/C=C1/C=CC(C)=CC1[SiH3] | 156 ± 3 | 15 ± 3 | addition |
| CNC([SiH3])c1ccc(C)cc1 | 172 ± 9 | -71 ± 3 | addition |
| C/N=C/C1=CC([SiH3])C(C)=CC1 | 199 ± 3 | 5 ± 3 | addition |
| C/N=C/[C@@]1([SiH3])C=C[C@@H](C)C=C1 | 204 ± 3 | 38 ± 3 | addition |
| C/N=C/C1=CCC(C)=CC1[SiH3] | 204 ± 3 | 3 ± 3 | addition |
| CC1=CC/C(=C/N(C)[SiH3])C=C1 | 261 ± 3 | -14 ± 3 | addition |

* * *

Reactions of C=NCCC#N.[SiH4]

| product | barrier (kJ/mol) | reaction energy (kJ/mol) | kind |
|---|---|---|---|
| CN([SiH3])CCC#N | 194 ± 2 | -152 ± 2 | addition |

* * *

Reactions of C=C(C)/C=N/C.[SiH4]

| product | barrier (kJ/mol) | reaction energy (kJ/mol) | kind |
|---|---|---|---|
| CC(C)=CN(C)[SiH3] | 119 ± 2 | -139 ± 2 | addition |
| CN/C=C(/C)C[SiH3] | 142 ± 2 | -95 ± 2 | addition |
| C=C(C)CN(C)[SiH3] | 204 ± 2 | -124 ± 2 | addition |
| C/N=C/C(C)(C)[SiH3] | 231 ± 2 | -104 ± 2 | addition |

* * *

Reactions of C/N=C\F.[SiH4]

| product | barrier (kJ/mol) | reaction energy (kJ/mol) | kind |
|---|---|---|---|
| C=NC.F[SiH3] | 179 ± 1 | -168 ± 1 |  |
| CN([SiH3])CF | 196 ± 2 | -143 ± 1 | addition |
| C[NH+]([SiH3])[CH-]F | 231 ± 2 | 144 ± 2 | addition |
| C/N=C\[SiH3].F | 271 ± 2 | -21 ± 1 |  |